Isomers, calculated energies in kcal/mol (electronic energies, gas phase; best shapes found; from a machine-learned potential)

N[C@H]1OCC[C@H](O)O1 < N=COCCC(O)O < NC(O)OCCC=O < N=COC(O)CCO < NC(O)OC/C=C\O
0.0, 4.1 ± 0.6, 8.2 ± 0.6, 10.7 ± 0.6, 14.8 ± 0.6

C/C(N)=C/C(=O)C(C)O < CC(N)=C=C(O)C(C)O < CC([NH3+])=C=C([O-])C(C)O < CC(=[NH2+])/C=C(\O)C(C)[O-]
0.0, 38.8 ± 0.6, 68.5 ± 0.7, 69.5 ± 0.6

C/C=N/C1=CNC(=S)C1(S)Cl < C/C=C/NC(=S)C(S)(Cl)C#N < C[C@H]1N=C2[C@@H]1NC(=S)[C@]2(S)Cl < C[C@H]1N=C2[C@@H]1N=C(S)[C@]2(S)Cl < C[C@H]1N2[C@H]3[C@@]12NC(=S)[C@]3(S)Cl
0.0, 6.1 ± 0.8, 21.1 ± 0.8, 32.7 ± 0.8, 39.0 ± 0.8

C=C(C)/N=N/C(C)(C)S < CC(C)=NN1CC1(C)S < C=C(C)NN1SC1(C)C
0.0, 11.3 ± 0.6, 14.5 ± 0.6

C=N/C=C(\C)[SiH2]C(N)S < C=C(/C=N\C)[SiH2]C(N)S < C[C@]1([SiH2][C@@H](N)S)C=NC1 < C=N/C=C(\C)[SiH2]C([NH3+])[S-] < C=[N+]=C[C@H](C)[SiH2][C@@H](N)[S-]
0.0, 5.3 ± 0.6, 7.3 ± 0.6, 21.4 ± 0.6, 42.0 ± 2.1

O=C1CCC1Cc1ccccc1 < O=C[C@H]1C[C@H]1Cc1ccccc1 < OC1=C(Cc2ccccc2)CC1
0.0, 6.7 ± 0.5, 13.8 ± 0.5

C[C@H]1COC[C@]1(C#N)C(=O)Cl < C[C@H]1CO[C@@H]2O[C@H](Cl)[C@@]21C#N < CC1COCOC(Cl)=C1C#N < N#C[C@]12C[C@H]1COCO[C@@H]2Cl < C=C(C)/C(C#N)=C(/Cl)OCO < C/C=C/OCO/C(Cl)=C/C#N < C[C@H]1CO[C@H]2O[C@@]2(Cl)C1=C=N < C=CCOCOC(Cl)=C=C=N
0.0, 11.9 ± 0.8, 15.4 ± 0.8, 22.6 ± 0.8, 24.6 ± 0.8, 37.5 ± 0.8, 42.2 ± 0.8, 73.3 ± 0.8

CCC1CCC1=O < C/C=C/CCC=O < CCCCC=C=O < CCC1(C=O)CC1 < CCC1=C(O)CC1 < CCC1CC=C1O
0.0, 2.4 ± 0.3, 3.4 ± 0.3, 4.7 ± 0.3, 13.4 ± 0.3, 14.8 ± 0.3

C/C(OC1=NC1)=C(\N)CC=O < C=C(OC1=NC1)C(N)CC=O < C=C(OC1=NC1)[C@]1(N)C[C@@H]1O < C[C@@]1(OC2=NC2)N[C@]12C[C@@H]2O
0.0, 5.9 ± 0.8, 18.5 ± 0.8, 35.4 ± 0.8

C=NC(=C)CC(C)OC=O < C=N/C(=C/C(C)O)CC=O < C=N[C@]1(CC=O)C[C@H](C)O1 < C=COC/N=C1/CC(C)O1
0.0, 12.1 ± 0.7, 13.6 ± 0.7, 20.8 ± 0.7